Calculated reactions, lowest barriers found (gas phase, electronic energies; products apart; closed-shell steps only)

CC1=CCNC1(Cl)CF

| product | reaction energy (kcal/mol) | barrier (kcal/mol) | kind |
|---|---|---|---|
| CC1=CCN=C1CF.Cl | 10.4 ± 0.6 | 14.2 ± 0.6 | loss of hydrogen chloride |
| CC1=CCN/C1=C\F.Cl | 17.6 ± 0.6 | 22.4 ± 0.6 | loss of hydrogen chloride |
| CF.Cc1cc[nH]c1Cl | 8.7 ± 0.6 | 74.9 ± 0.6 | loss of fluoromethane |


C#C[C@H](CCl)[C@H](C)CC

| product | reaction energy (kcal/mol) | barrier (kcal/mol) | kind |
|---|---|---|---|
| C=C=CCCl.C=CCC | 25.5 ± 0.6 | 60.1 ± 0.6 |  |
| C#CC(=C)C(C)CC.Cl | 16.0 ± 0.6 | 61.5 ± 0.6 | loss of hydrogen chloride |
| CCC(C)C=C=CCCl | -1.4 ± 0.6 | 78.1 ± 2.1 | [1,3] shift of a group |
| C=C1CC[C@@H](C)[C@H]1CCl | -27.8 ± 0.6 | 81.2 ± 0.6 |  |
| C#C.CCC(C)/C=C/Cl | 27.7 ± 0.6 | 110.9 ± 0.7 | loss of acetylene |